Calculated start, saddle point and product (gas phase, electronic energies; from a machine-learned potential, ±0.5 kcal/mol)

C[C@@H]1CNO[C@H]1N → CC(C=N)CNO

Reactant (Å):
C -1.035 0.130 1.630
C 0.020 -0.144 0.570
C 1.019 1.011 0.405
N 1.241 1.156 -1.031
O -0.053 0.865 -1.567
C -0.561 -0.276 -0.845
N -0.233 -1.545 -1.427
H -1.718 -0.712 1.733
H -0.574 0.315 2.600
H -1.616 1.013 1.360
H 0.547 -1.068 0.812
H 1.970 0.841 0.908
H 0.587 1.942 0.770
H 1.839 0.392 -1.349
H -1.641 -0.151 -0.875
H 0.754 -1.751 -1.359
H -0.498 -1.573 -2.403

Transition state (Å), 58.9 kcal/mol above it:
C -0.908 0.113 1.747
C 0.005 -0.219 0.576
C 0.947 0.962 0.231
N 1.277 0.936 -1.184
O -0.009 0.767 -1.799
C -0.747 -0.517 -0.694
N -0.406 -1.511 -1.553
H -1.543 -0.732 2.009
H -0.323 0.380 2.626
H -1.549 0.959 1.499
H 0.613 -1.097 0.809
H 1.866 0.945 0.817
H 0.424 1.899 0.425
H 1.779 0.067 -1.377
H -1.762 -0.138 -0.772
H 0.433 -1.981 -1.223
H -0.044 -0.391 -2.208

Product (Å), at 16.1 kcal/mol:
C -0.662 -0.142 1.847
C 0.022 -0.282 0.488
C 0.696 1.046 0.109
N 1.442 1.094 -1.138
O 0.569 1.126 -2.266
C -0.977 -0.705 -0.547
N -0.911 -1.719 -1.317
H -1.111 -1.083 2.160
H 0.054 0.169 2.607
H -1.450 0.611 1.801
H 0.796 -1.054 0.548
H 1.404 1.302 0.901
H -0.044 1.846 0.063
H 2.022 0.266 -1.241
H -1.847 -0.056 -0.657
H -0.063 -2.254 -1.121
H 0.109 0.278 -2.308

Bond lengths, start to saddle to product (Å; atoms in order): O5-C6 1.44, 1.85, 2.95; N7-H17 1.01, 1.35, 2.45; O5-H17 2.62, 1.23, 0.97